[R]C1C=COC=C1: computed barriers against R (electronic energies, gas phase; closed-shell steps only; lowest routes found; machine-learned potential)

R = fluoro: FC1C=COC=C1 → C#CC(F)CC=O

| R | barrier (eV) | reaction energy (eV) |
|---|---|---|
| methyl | 4.30 ± 0.09 | 0.89 ± 0.01 |
| formyl | 4.61 ± 0.01 | 0.89 ± 0.02 |
| trifluoromethoxy | 4.64 ± 0.03 | 1.21 ± 0.03 |
| fluoro | 4.65 ± 0.09 | 1.20 ± 0.02 |
| difluoromethyl | 4.69 ± 0.03 | 1.02 ± 0.03 |
| methoxymethyl | 4.71 ± 0.02 | 0.92 ± 0.02 |